Easiest reactions found, calculated (gas phase, electronic energies; relative to separate molecules; closed-shell steps only; machine-learned potential, ±0.8 kcal/mol)

From NCN=C=O.NO

| product | barrier (kcal/mol) | reaction energy (kcal/mol) |
|---|---|---|
| NC/N=C(/O)ON | 46.3 | +1.1 |

---

From NO.O=C=NCc1ccco1

| product | barrier (kcal/mol) | reaction energy (kcal/mol) |
|---|---|---|
| NOC(=O)NCc1ccco1 | 33.0 | -24.6 |
| O=C=NCC1(NO)CC=CO1 | 55.5 | -10.1 |

---

From CC(=O)CN=C=O.c1c[nH]cn1

| product | barrier (kcal/mol) | reaction energy (kcal/mol) |
|---|---|---|
| C/C(=C/N=C=O)OC1CN=CN1 | 39.6 | +11.2 |
| CC(=O)[C@H](N=C=O)[C@@H]1C=NCN1 | 52.2 | +3.9 |
| CC(=O)C/N=C(/O)n1ccnc1 | 52.2 | +0.4 |
| CC(=O)C/N=C(/O)C1C=NC=N1 | 54.4 | +14.0 |
| CC(=O)CN([C]O)C1C=NC=N1 | 77.3 | +48.1 |
| C[C@](O)(CN=C=O)[C@@H]1N=C=CN1 | 88.5 | +61.7 |